Isomers by computed energy, kJ/mol (electronic energies, gas phase; best shapes found; ±3 kJ/mol)

C[C@@H]1CN[C@@H](F)[C@@H](O)N1  0
C[C@@H](N)CN[C@@H](F)C=O  53
C=CCN[C@@H](F)[C@H](N)O  67
C[C@@H]1CN[C-](F)[C@@H](O)[NH2+]1  285
C[C@@H]1[CH-]N[C@@H](F)[C@@H](O)[NH2+]1  325

N#CP1CO1  0
N=C=PC=O  48
N=C1C2OP12  165
N=C1[C]OP1  265